Lowest calculated barriers found (gas phase, electronic energies; closed-shell steps only)

reactant: C[C@H]1CS[C@@H](C#N)OCC1=N
product: CC(C[SH+][CH-]C#N)C(=N)C=O
barrier: 2.70 ± 0.03 eV
reaction energy: +1.65 ± 0.03 eV

reactant: C[C@H]1CS[C@@H](C#N)OCC1=N
product: CC(CSC=C=N)C(=N)C=O
barrier: 2.81 ± 0.03 eV
reaction energy: +0.74 ± 0.03 eV

reactant: C[C@H]1CS[C@@H](C#N)OCC1=N
product: C=C(C)C(=N)COC(S)C#N
barrier: 3.10 ± 0.03 eV
reaction energy: +0.68 ± 0.03 eV

reactant: C[C@H]1CS[C@@H](C#N)OCC1=N
product: CC(C/[S+]=C/C#N)C(=N)C[O-]
barrier: 3.14 ± 0.09 eV
reaction energy: +2.86 ± 0.09 eV

reactant: C[C@H]1CS[C@@H](C#N)OCC1=N
product: C[C@H]1CS[C@@H]2O[C@H](C1=N)C2=N
barrier: 4.25 ± 0.03 eV
reaction energy: +0.38 ± 0.03 eV

reactant: C[C@H]1CS[C@@H](C#N)OCC1=N
product: CO[C@H](C#N)SC[C@H](C)C#N
barrier: 4.39 ± 0.03 eV
reaction energy: -0.03 ± 0.03 eV